Calculated barriers (electronic energies, gas phase; relative to separate molecules; closed-shell steps only; from a machine-learned potential)

CCOP1CNOC1
→ C=N.CCOPC=O: activation energy 40 ± 1 kcal/mol
→ CCOP1[CH-]O[NH2+]C1: activation energy 63 ± 1 kcal/mol  (hydrogen shift)
→ C=C.OP1CNOC1: activation energy 65 ± 1 kcal/mol  (loss of ethylene)
→ CCOP(C=N)CO: activation energy 71 ± 1 kcal/mol

---

CC1C=C(ON)COC1
→ CC1C=C([NH2+][O-])COC1: activation energy 76 ± 2 kcal/mol  ([1,2] shift of a group)
→ C=C(C)/C=C(\CO)ON: activation energy 80 ± 1 kcal/mol
→ C.NOC1=COCC=C1: activation energy 85 ± 1 kcal/mol  (loss of methane)

---

C#COC(=O)CC1=CCC1
→ C#COC(=O)CC(=C)C=C: activation energy 37 ± 1 kcal/mol  (ring opening)
→ C=C=O.O=C=CC1=CCC1: activation energy 42 ± 1 kcal/mol  (loss of ketene)
→ C#CO[C@H]1C=C2CC[C@H]2O1: activation energy 76 ± 1 kcal/mol
→ C#CO[C@H]1CC2=CC[C@@H]2O1: activation energy 94 ± 1 kcal/mol

---

C#CC(=N)S[SiH](C)C
→ C=C=C=N.C[Si](C)=S: activation energy 43 ± 1 kcal/mol
→ C[SiH]1CCC(=C=N)S1: activation energy 76 ± 2 kcal/mol

---

C=CPC.O=C=CC(F)=S
→ CPC1CC(=O)C=C(F)S1: activation energy 16 ± 1 kcal/mol  ([4+2] cycloaddition)
→ C/P=C/C/C(O)=C/C(F)=S: activation energy 18 ± 1 kcal/mol  (addition)
→ C=C(PC)C(=O)/C=C(/F)S: activation energy 31 ± 1 kcal/mol  (addition)
→ CPCCSC(F)=C=C=O: activation energy 34 ± 1 kcal/mol  (addition)
→ CPC(C)SC(F)=C=C=O: activation energy 34 ± 1 kcal/mol  (addition)

---

COCC[C+](C)Cc1ccccc1
→ C=[O+]CCC(C)Cc1ccccc1: activation energy 10 ± 1 kcal/mol  ([1,5] hydrogen shift)

---

CCSC(O)S.N#COC(=O)S
→ CCSC(O)SC(=O)S.N#CO: activation energy 24 ± 1 kcal/mol
→ CCS[C@H](S)O[C@@](O)(S)OC#N: activation energy 44 ± 1 kcal/mol  (addition)

---

COC(=N)C(C)C(=O)O
→ C/C=C(\N)OC.O=C=O: activation energy 37 ± 1 kcal/mol  (loss of carbon dioxide)
→ CO/C(N)=C(\C)C(=O)O: activation energy 60 ± 1 kcal/mol  ([1,3] hydrogen shift)
→ COC1=NC(O)(O)C1C: activation energy 73 ± 1 kcal/mol
→ COC(=N)C(C)=C(O)O: activation energy 73 ± 1 kcal/mol  ([1,3] hydrogen shift)
→ CCC(=N)OC.O=C=O: activation energy 75 ± 1 kcal/mol  (loss of carbon dioxide)
→ COC1=NC(=O)C1C.O: activation energy 77 ± 1 kcal/mol  (loss of water)
→ COC(=N)C(C)=C=O.O: activation energy 78 ± 1 kcal/mol  (loss of water)
→ CCC(=O)O.COC#N: activation energy 104 ± 1 kcal/mol

---

CCO/C(C)=C(\N)OC
→ C=C.COC(N)C(C)=O: activation energy 45 ± 1 kcal/mol  (loss of ethylene)
→ CCOC(C)=C=N.CO: activation energy 64 ± 1 kcal/mol  (loss of methanol)

---

CC1=CC=NCC1(N)O
→ CC1=CC=NCC1=O.N: activation energy 39 ± 1 kcal/mol  (loss of ammonia)
→ C[C@H]1C=CN=C[C@]1(N)O: activation energy 43 ± 1 kcal/mol  ([1,5] hydrogen shift)
→ CC1=CC=NCC1=N.O: activation energy 49 ± 1 kcal/mol  (loss of water)
→ CC1=C[CH-][NH+]=CC1(N)O: activation energy 62 ± 1 kcal/mol  ([1,2] hydrogen shift)
→ C[C@]12CC=NC[C@@]1(N)O2: activation energy 67 ± 1 kcal/mol
→ CC1=C(O)CN(N)C=C1: activation energy 67 ± 2 kcal/mol  ([1,5] shift of a group)
→ C[C@]12C[C@H]1N=C[C@@]2(N)O: activation energy 75 ± 1 kcal/mol
→ C/C=C/C=N\CC(N)=O: activation energy 77 ± 1 kcal/mol
→ C/N=C\C=C(\C)C(=N)O: activation energy 104 ± 1 kcal/mol

---

CC#CO/C(N)=C/C
→ CC=C=N.CC=C=O: activation energy 33 ± 1 kcal/mol
→ CC#CN.CC=C=O: activation energy 42 ± 1 kcal/mol
→ CC#CC(C)C(N)=O: activation energy 49 ± 1 kcal/mol  ([1,3] shift of a group)

---

CC(C)(N)OCNS
→ CC(C)=N.OCNS: activation energy 51 ± 1 kcal/mol
→ C=C(C)N.OCNS: activation energy 52 ± 1 kcal/mol
→ C=NS.CC(C)(N)O: activation energy 59 ± 1 kcal/mol
→ CC(C)=O.NCNS: activation energy 63 ± 1 kcal/mol  (loss of acetone)
→ COC(C)(C)N.N=S: activation energy 78 ± 1 kcal/mol
→ C=C(C)OCNS.N: activation energy 80 ± 1 kcal/mol  (loss of ammonia)